Calculated reaction energies (gas phase, no zero-point energy; products apart; closed-shell steps only; machine-learned potential)

COCS[N:1]=C(C)[CH3:2]>>COCS[NH:1]C(C)=[CH2:2]
broken C2–H3; formed N1–H3
ΔE = 10.7 ± 0.6 kcal/mol

CO[CH2:1][S:2]N=C(C)[CH3:3]>>CC(N=[S:2])=[CH2:3].CO[CH3:1]
broken C1–S2, C3–H4; formed C1–H4
ΔE = 43.5 ± 2.1 kcal/mol

CC(C)=NS[CH2:3][O:2][CH3:1]>>CC(C)=NS[CH3:3].[CH2:1]=[O:2]
broken C1–H4, O2–C3; formed C3–H4
ΔE = 9.5 ± 0.6 kcal/mol